Calculated relative energies of isomers, kcal/mol (electronic energies, gas phase; best shapes found; machine-learned potential)

CCC(C=O)CNN  0.0
CC(CC=O)CNN  0.8 ± 0.6
NNCC1CCOC1  3.9 ± 0.6

CS(=O)(=O)/C(=C\O)CS  0.0
CS(=O)(=O)C(C=O)CS  0.8 ± 0.6
CS(=O)(=O)[C@@H]1CS[C@@H]1O  1.5 ± 0.6
CS(=O)C(C=O)CSO  20.8 ± 0.6
CS1(=O)(O)SCC1C=O  45.4 ± 0.6
C=S(=O)(O)C(C=O)CS  47.9 ± 0.6
C=S1(=O)OC(O)C1CS  51.9 ± 0.6

NC(=O)OC1=C(N)CPO1  0.0
N=C(O)OC1=C(N)CPO1  18.4 ± 0.7
N=C1CPO[C@@]12O[C@]2(N)O  26.5 ± 0.7

O=CC(Br)CCC(=O)O  0.0
O=C1O[C@@H](O)CC[C@@H]1Br  0.9 ± 0.6
O=CCC(Br)CC(=O)O  2.0 ± 0.6
O=C(O)CC/C(Br)=C\O  5.0 ± 0.6
OC1(O)CCC(Br)=CO1  13.3 ± 0.6
O=CC(Br)CC=C(O)O  22.9 ± 0.6

CC(C=O)P(C)C  0.0
C/C=C/OP(C)C  0.8 ± 0.5
C/C(=C/O)P(C)C  4.2 ± 0.5

CCCCOC=O  0.0
C[C@@H]1CCO[C@@H]1O  4.2 ± 0.3
CC(C=O)CCO  11.5 ± 0.3
C/C(=C\O)CCO  20.1 ± 0.3